Calculated start, saddle point and product (electronic energies, gas phase; from a machine-learned potential, ±0.7 kcal/mol)

CP(C)(=O)CC(O)CCN → CP1(C)(O)CC(CCN)O1

26
reactant, positions in Å
C 0.418 0.349 0.453
C -0.377 -0.947 0.665
O -0.388 -1.737 -0.517
C -1.821 -0.698 1.072
P 2.009 -0.027 -0.344
C 1.800 0.426 -2.072
C 3.189 1.160 0.314
O 2.410 -1.443 -0.151
C -2.676 -0.024 0.004
N -4.086 0.126 0.357
H 0.600 0.830 1.416
H -0.132 1.051 -0.175
H 0.119 -1.508 1.462
H 0.503 -2.104 -0.589
H -1.832 -0.099 1.987
H -2.266 -1.666 1.315
H 2.722 0.213 -2.610
H 1.552 1.481 -2.177
H 0.995 -0.176 -2.488
H 4.135 1.051 -0.213
H 2.824 2.180 0.194
H 3.349 0.952 1.370
H -2.616 -0.599 -0.918
H -2.291 0.971 -0.219
H -4.499 -0.785 0.518
H -4.176 0.634 1.227

26
transition state, 30.7 kcal/mol above the reactant
C 0.445 0.449 0.864
C -0.370 -0.862 0.870
O -0.010 -1.462 -0.341
C -1.877 -0.676 1.012
P 1.750 -0.048 -0.278
C 1.428 0.358 -1.994
C 3.169 0.994 0.114
O 2.340 -1.478 -0.028
C -2.540 0.032 -0.162
N -3.997 0.141 -0.069
H 0.841 0.791 1.822
H -0.102 1.271 0.395
H -0.033 -1.454 1.736
H 1.419 -1.955 -0.129
H -2.094 -0.137 1.942
H -2.319 -1.671 1.108
H 2.336 0.173 -2.567
H 1.179 1.417 -2.066
H 0.607 -0.246 -2.364
H 4.001 0.757 -0.547
H 2.911 2.047 0.002
H 3.476 0.812 1.142
H -2.293 -0.500 -1.077
H -2.148 1.046 -0.271
H -4.404 -0.785 -0.033
H -4.255 0.594 0.800

26
product, +21.9 kcal/mol relative to the reactant
C 0.553 0.358 1.225
C -0.444 -0.797 1.166
O 0.119 -1.461 0.035
C -1.912 -0.456 0.961
P 1.518 -0.359 -0.164
C 1.041 0.043 -1.864
C 2.949 0.803 -0.073
O 2.506 -1.629 -0.017
C -2.212 0.355 -0.295
N -3.629 0.616 -0.537
H 1.138 0.427 2.141
H 0.160 1.349 0.990
H -0.357 -1.431 2.054
H 1.952 -2.413 0.059
H -2.270 0.082 1.844
H -2.472 -1.393 0.910
H 1.917 0.292 -2.458
H 0.377 0.906 -1.844
H 0.501 -0.793 -2.301
H 3.697 0.575 -0.832
H 2.597 1.826 -0.225
H 3.424 0.746 0.906
H -1.814 -0.171 -1.160
H -1.706 1.322 -0.252
H -4.123 -0.258 -0.657
H -4.045 1.070 0.266

Bond lengths, start to saddle to product (Å; atoms in order): O3-H14 0.97, 1.53, 2.07; O3-P5 2.95, 2.26, 1.79; O8-H14 2.07, 1.04, 0.96